Easiest reactions found, calculated (gas phase, no zero-point energy; products apart; closed-shell steps only; from a machine-learned potential)

reaction, barrier, reaction energy (eV)
C/C=C(\C)COC >> C=C(C)CC.C=O  2.13 ± 0.01  0.40 ± 0.01
O=C=C=C(F)C1=CN1 >> N=CC1=C(F)C1=C=O  0.74 ± 0.03  -0.29 ± 0.02
O=C=C=C(F)C1=CN1 >> O=C=C/C(F)=C1C=N/1  1.21 ± 0.03  -1.14 ± 0.02
O=C=C=C(F)C1=CN1 >> [O-]C=C=C(F)C1=[N+]=C1  1.76 ± 0.03  1.10 ± 0.03
N=C1COON1 >> N=C(C[O-])[NH+]=O  0.46 ± 0.09  0.24 ± 0.09
N=C1COON1 >> NC1=NOOC1  2.42 ± 0.02  -0.44 ± 0.02
C=C(O)CC(=O)OCC >> C=C(O)OCC.C=C=O  2.16 ± 0.02  1.84 ± 0.02
C=C(O)CC(=O)OCC >> CCOC1(O)CC(=O)C1  2.25 ± 0.02  0.88 ± 0.02
C=C(O)CC(=O)OCC >> C=C.C=C(O)CC(=O)O  2.56 ± 0.02  0.82 ± 0.02
C=C(O)CC(=O)OCC >> CCOC(=O)CC(C)=O  2.67 ± 0.02  -0.38 ± 0.02
C=C(O)CC(=O)OCC >> C=C(O)/C=C(\O)OCC  2.96 ± 0.02  0.87 ± 0.02
C=C(O)CC(=O)OCC >> C#CCC(=O)OCC.O  3.82 ± 0.02  1.48 ± 0.02
C[C@@H](S)O[C@@]1(Cl)CCSN1 >> CC(S)OC1=NSCC1.Cl  0.71 ± 0.03  0.04 ± 0.03
C[C@@H](S)O[C@@]1(Cl)CCSN1 >> CC=S.OC1(Cl)CCSN1  1.92 ± 0.03  0.60 ± 0.03
C[C@@H](S)O[C@@]1(Cl)CCSN1 >> C=COC1(Cl)CCSN1.S  2.75 ± 0.03  1.00 ± 0.03
C[C@@H](S)O[C@@]1(Cl)CCSN1 >> CC(O)S.ClC1=CCSN1  2.82 ± 0.03  0.98 ± 0.03
COC(N)(ON)C(C)=O >> CC(N)=O.COC(N)=O  2.26 ± 0.09  -2.92 ± 0.03
COC(N)(ON)C(C)=O >> CC(=O)C(=N)ON.CO  2.35 ± 0.03  0.54 ± 0.03
COC(N)(ON)C(C)=O >> C/C(O)=C(/N)ON.C=O  2.47 ± 0.03  1.15 ± 0.03
COC(N)(ON)C(C)=O >> CO[C@@]1(ON)N[C@@]1(C)O  2.63 ± 0.03  1.00 ± 0.03
COC(N)(ON)C(C)=O >> C=C(O)C(N)(OC)ON  3.09 ± 0.03  0.54 ± 0.03